Computed barriers for different R in [R]C(O)C(=O)Cc1ccco1 (electronic energies, gas phase; products apart; closed-shell steps only; lowest routes found)

R = vinyl: C=CC(O)C(=O)Cc1ccco1 → C=CC=O.O=CCc1ccco1

| R | barrier (kJ/mol) | reaction energy (kJ/mol) |
|---|---|---|
| trifluoromethoxy | 394 ± 4 | 55 ± 4 |
| vinyl | 410 ± 2 | 79 ± 2 |
| ethynyl | 426 ± 2 | 93 ± 2 |
| H | 450 ± 2 | 112 ± 2 |
| formyl | 458 ± 2 | 113 ± 2 |